Lowest calculated barriers found (gas phase, electronic energies; relative to the pair in contact; products in contact; closed-shell steps only)

Reactions of O/C=C\c1ccncc1.[Cl-]

| product | barrier (kcal/mol) | reaction energy (kcal/mol) | kind |
|---|---|---|---|
| O=CCc1ccncc1.[Cl-] | 18.4 ± 0.7 | +1.9 ± 0.7 | hydrogen shift, carried by another molecule |


Reactions of CO/C=C/O.[Br-]

| product | barrier (kcal/mol) | reaction energy (kcal/mol) | kind |
|---|---|---|---|
| CBr.[O-]/C=C/O | 44.9 ± 0.5 | +40.8 ± 0.4 | substitution at carbon |
| CO.O/C=[C-]\Br | 69.0 ± 0.5 | +49.5 ± 0.4 |  |


Reactions of O/C=C\Br.[Cl-]

| product | barrier (kcal/mol) | reaction energy (kcal/mol) | kind |
|---|---|---|---|
| O/C=C/Cl.[Br-] | 24.1 ± 0.4 | -15.2 ± 0.4 | substitution at carbon |
| C#CO.Cl.[Br-] | 35.6 ± 0.4 | +13.7 ± 0.4 | loss of bromide |
| C=C=O.Cl.[Br-] | 46.2 ± 0.3 | -3.4 ± 0.4 | loss of bromide |
| Cl/[C-]=C/Br.O | 77.2 ± 0.4 | +39.3 ± 0.3 |  |


Reactions of C=CO.C=[NH2+]

| product | barrier (kcal/mol) | reaction energy (kcal/mol) | kind |
|---|---|---|---|
| [NH3+]CCC=O | 1.0 ± 0.3 | -33.9 ± 0.3 | addition |
| C=COC[NH3+] | 24.3 ± 0.3 | -9.1 ± 0.4 | addition |
| OC1C[NH2+]C1 | 37.0 ± 0.3 | -15.5 ± 0.3 | [2+2] cycloaddition |


Reactions of CP(C)/C=C\O.[NH4+]

| product | barrier (kcal/mol) | reaction energy (kcal/mol) | kind |
|---|---|---|---|
| C[PH](C)=CC=[OH+].N | 3.0 ± 0.5 | -5.0 ± 0.5 | hydrogen transfer between molecules |


Reactions of CC/C=C\O.[Br-]

| product | barrier (kcal/mol) | reaction energy (kcal/mol) | kind |
|---|---|---|---|
| CC/C=C/Br.[OH-] | 73.3 ± 0.4 | +51.9 ± 0.5 | substitution at carbon |
| CC.[O-]/C=C/Br | 94.3 ± 0.4 | +35.8 ± 0.5 |  |
| C=CCC.[O-]Br | 99.4 ± 0.4 | +67.6 ± 0.5 |  |
| CC.[O-]/C=C\Br | 106.0 ± 0.4 | +33.9 ± 0.5 |  |


Reactions of N#C/C=C/O.[Cl-]

| product | barrier (kcal/mol) | reaction energy (kcal/mol) | kind |
|---|---|---|---|
| N#CCC=O.[Cl-] | 24.2 ± 0.4 | +9.7 ± 0.4 | hydrogen shift, carried by another molecule |
| Cl.N#C/[C-]=C/O | 64.0 ± 0.4 | +63.3 ± 0.4 | hydrogen transfer between molecules |
| N=C=C=CO.[Cl-] | 65.9 ± 0.4 | +55.5 ± 0.4 | hydrogen shift, carried by another molecule |
| O/C=C\Cl.[C-]#N | 96.3 ± 0.4 | +41.0 ± 0.5 | substitution at carbon |


Reactions of C=[N+]([O-])[O-].O=C=Cc1ccc(Cl)cc1

| product | barrier (kcal/mol) | reaction energy (kcal/mol) | kind |
|---|---|---|---|
| C[N+](=O)[O-].[O-]C#Cc1ccc(Cl)cc1 | 11.1 ± 1.0 | -2.1 ± 1.0 | hydrogen transfer between molecules |
| C[N+](=O)[O-].O=[C-]/C=C1/C=C=C(Cl)C=C1 | 34.6 ± 1.0 | +32.5 ± 1.0 | hydrogen transfer between molecules |


Reactions of C=[NH2+].O/C=C\[SiH3]

| product | barrier (kcal/mol) | reaction energy (kcal/mol) | kind |
|---|---|---|---|
| [NH3+]CC([SiH3])C=O | 1.2 ± 0.4 | -31.7 ± 0.4 | addition |
| [NH3+]CC(O)C=[SiH2] | 29.4 ± 0.5 | -8.5 ± 0.4 | addition |


Reactions of C=[O+]C.CC(=O)/C=C/O

| product | barrier (kcal/mol) | reaction energy (kcal/mol) | kind |
|---|---|---|---|
| C[OH+]CO/C=C/C(C)=O | 21.6 ± 0.4 | -4.7 ± 0.4 | addition |
| C=C(O)/C=C/[OH+]COC | 68.4 ± 0.5 | +3.5 ± 0.4 | addition |


Reactions of O/C=C/Br.[OH3+]

| product | barrier (kcal/mol) | reaction energy (kcal/mol) | kind |
|---|---|---|---|
| O.[OH+]=CCBr | 0.2 ± 0.4 | -15.7 ± 0.4 | hydrogen transfer between molecules |
| O.[OH2+]/C=C/Br | 5.0 ± 0.3 | -8.9 ± 0.4 | hydrogen transfer between molecules |
| Br.C=C=[OH+].O | 58.2 ± 0.4 | +22.7 ± 0.4 | loss of hydrogen bromide |


Reactions of O/C=C\c1ccc(C(F)(F)F)cc1.[Br-]

| product | barrier (kcal/mol) | reaction energy (kcal/mol) | kind |
|---|---|---|---|
| FC(F)(F)c1ccc(/C=C\Br)cc1.[OH-] | 72.7 ± 1.1 | +71.1 ± 1.0 | substitution at carbon |